Calculated relative energies of isomers, kJ/mol (gas phase, no zero-point energy; best shapes found)

CCC(C)(O)C=C=S  0
CCC(C)=C=C(O)S  53 ± 2
CCC(C)(O)C#CS  58 ± 2

C=C1CC=C(C)CN1  0
C=C1CN[C@]2(C)C[C@H]12  59 ± 2
C=C1[CH-]C=C(C)C[NH2+]1  188 ± 2

CC/C=N/C/C(S)=N\S  0
C=NC(CC)S/N=C/S  23 ± 9
CC/C=N/CC(S)N=S  85 ± 9
CC/C=N/CC1SN1S  95 ± 9
CC/C=N/CC([S-])[NH+]=S  106 ± 9

C/C=C1\NC\C1=C(/N)CC  0
CC#C/C(CN)=C(/N)CC  0
CC#C[C@]1(CN)CC[C@@H]1N  57 ± 3

C[C@]12C[C@@]1(C#[N+][S-])O2  0
C=C(C)OC#CN=S  16 ± 2
C=C1CC(N=S)[C]O1  36 ± 9

C#C/C(S)=C(/N)CN  0
C=C=C([S-])C(=[NH2+])CN  28 ± 2
C=C=C(S)C1(N)CN1  81 ± 2
C#CC([S-])C(=[NH2+])CN  89 ± 2
C#C[C@H](S)[C@]1(N)CN1  89 ± 2